[1,3] hydrogen shift: 25 computed examples (gas phase, electronic energies; closed-shell steps only)

(reaction energy, barrier; kcal/mol)
- S=C=CC1(S)N=CSN1 → S=C=CC1([S-])NSC=[NH+]1: 21.7 ± 0.6, 35.5 ± 0.6
- COP1NC(=S)CS1 → COP1N=C(S)CS1: 9.4 ± 0.6, 38.5 ± 0.6
- N#CCCPC(N)=O → N#CCC/P=C(\N)O: 14.4 ± 0.6, 42.0 ± 0.6
- C/N=C(\N)PCN → CN/C(N)=P/CN: 3.7 ± 0.5, 42.4 ± 0.5
- C#CCP[N+](=O)[O-] → C#CC/P=[N+](\[O-])O: 6.8 ± 0.5, 44.8 ± 0.5
- NCPc1ccccc1 → [NH3+]CP=c1cccc[cH-]1: 36.3 ± 0.6, 45.2 ± 0.6
- CS(=O)CPO → C[S+](O)[CH-]PO: 21.8 ± 0.4, 45.4 ± 0.4
- CS(=O)([O-])=CC(N)CCl → C=S(=O)([O-])CC(N)CCl: 1.9 ± 0.6, 46.6 ± 0.7
- C=C(C)C(C)C(=N)NC → C=C(C)C(C)/C(N)=N\C: 3.4 ± 0.6, 47.1 ± 0.6
- CN(C)C(N)C=C=O → C[NH+](C)C(N)C#C[O-]: 31.7 ± 0.6, 47.9 ± 0.6
- C=C1N[NH+]=C(N)[C@H]2[BH2-][C@@H]12 → C=C1N[NH2+]C(=N)[C@H]2[BH2-][C@@H]12: 25.2 ± 0.6, 47.9 ± 0.6
- CC(=O)PCOC(F)(F)F → C/C(O)=P\COC(F)(F)F: 8.1 ± 0.7, 48.0 ± 0.7
- COC(=O)/C=C/C=[OH+] → COC(O)=C=CC=[OH+]: 32.3 ± 0.4, 58.5 ± 0.3
- C=CPC → C/C=P/C: -2.8 ± 0.3, 58.6 ± 0.3
- CS(=O)(=O)CPCC(=O)O → CS(=O)(O)=CPCC(=O)O: 32.5 ± 0.7, 64.9 ± 0.7
- CC(=O)NCP → C=C(O)NCP: 26.0 ± 0.4, 66.8 ± 0.4
- CC(=O)CCPB(O)O → C/C(O)=C\CPB(O)O: 12.1 ± 0.6, 69.1 ± 0.6
- C/C=C(\Br)C(=N)CO → C/C=C(Br)/C(N)=C\O: 6.2 ± 0.6, 69.3 ± 0.6
- CC(=O)CCPB(O)O → C=C(O)CCPB(O)O: 13.9 ± 0.6, 70.3 ± 0.6
- CS(=O)([O-])=CC(N)CCl → CS([O-])(O)#CC(N)CCl: 58.0 ± 0.7, 70.4 ± 0.6
- C=C1NCCO[SiH2]1 → [CH-]=C1[NH2+]CCO[SiH2]1: 64.4 ± 0.5, 71.3 ± 0.5
- CC(=O)CPCC(C)=O → C=C(O)CPCC(C)=O: 7.6 ± 0.6, 72.2 ± 0.7
- C=CPC → C/C=P\C: -2.2 ± 0.3, 72.6 ± 0.3
- CC(=O)OPCS(C)(=O)=O → C=C(O)OPCS(C)(=O)=O: 24.8 ± 0.7, 76.1 ± 0.7
- BrCPc1cccs1 → BrC/P=C1\CC=CS1: 17.9 ± 0.6, 78.0 ± 0.6